Easiest reactions found, calculated (gas phase, no zero-point energy; products apart, ions in contact; closed-shell steps only)

reaction, barrier, reaction energy (kcal/mol)
C=C=C=C[C@@H]1C[C@H]1OC>>COC1C=CC#CCC1  51.1 ± 2.0  -10.7 ± 0.5
C=C=C=C[C@@H]1C[C@H]1OC>>C=C=C=CC/C=C/OC  57.1 ± 2.0  -8.2 ± 0.4
C=C=C=C[C@@H]1C[C@H]1OC>>C#CC=C.COC1C=C1  67.5 ± 0.4  41.6 ± 0.4
C=C=C=C[C@@H]1C[C@H]1OC>>CC#C[C@@H]1[C@@H]2C[C@]12OC  75.4 ± 0.6  10.4 ± 0.4
C=COC(C)(N)ON=S>>C=COC(C)=[NH2+].O=N[S-]  15.0 ± 0.6  12.9 ± 0.6
C=COC(C)(N)ON=S>>CC(N)=O.O=CCN=S  30.9 ± 0.6  -29.9 ± 2.1
C=COC(C)(N)ON=S>>CC(=N)ON=S.CC=O  35.9 ± 0.6  3.6 ± 0.6
CC/C=C1/[C@@H](C)C[C@H](C)[C@H]1O>>CCC[C@@]12O[C@@H]1[C@@H](C)C[C@@H]2C  64.6 ± 0.4  5.4 ± 0.4
CC/C=C1/[C@@H](C)C[C@H](C)[C@H]1O>>C/C=C\C1=C[C@@H](C)C[C@@H]1C.O  70.4 ± 0.4  10.1 ± 0.5
CC/C=C1/[C@@H](C)C[C@H](C)[C@H]1O>>CC/C=C/[C@@H](C)C[C@H](C)C=O  81.2 ± 0.5  8.6 ± 0.4
CC/C=C1/[C@@H](C)C[C@H](C)[C@H]1O>>CC/C=C(\C=O)C(C)CCC  87.9 ± 0.4  6.9 ± 0.5
C/N=C/C#CCCN>>C=C=C/C=N/C.C=N  50.5 ± 0.6  21.0 ± 0.6
C/N=C/C#CCCN>>C/N=C/C=C1\CC1N  66.5 ± 0.6  3.5 ± 0.6
C/N=C/C#CCCN>>C/N=C/C=C1\CCN1  74.5 ± 0.6  -10.5 ± 0.6